[3,3] sigmatropic shift: 6 computed examples (gas phase, no zero-point energy; closed-shell steps only)

(barrier, reaction energy; kJ/mol)
- C#CCSC#CN → C=C=CC(N)=C=S: 95 ± 2, -73 ± 2
- C=NOC(C)(CC)C(=C)C → CC/C(C)=C(/C)CCN=O: 152 ± 3, +34 ± 3
- C=NC(/C=C/O)CC(=C)F → C=C(F)CC/N=C/C=C/O: 156 ± 3, -37 ± 3
- C=CC1CC(=O)C1 → C=C1CC=CCO1: 174 ± 1, -4 ± 1
- C=NCC(C)(C=O)C(C)=O → C=NCO/C(C)=C(/C)C=O: 200 ± 3, +71 ± 3
- CC#CC(C)C1=CC1=O → CC=C=C(C)OC1=C=C1: 306 ± 2, +196 ± 2